Lowest calculated barriers found (gas phase, no zero-point energy; products apart; closed-shell steps only; machine-learned potential)

# C=C(C)C(O)CC#N
1. C=C(C)C=O.C=C=N; Ea = 49 ± 1 kcal/mol, energy change +37 ± 1 kcal/mol
2. C=C=NC/C(C)=C/O; Ea = 51 ± 1 kcal/mol, energy change +29 ± 1 kcal/mol  ([3,3] sigmatropic shift)
3. C=C(C)/C=C/C#N.O; Ea = 63 ± 1 kcal/mol, energy change +8 ± 1 kcal/mol  (loss of water)
4. CC1(C)OC1CC#N; Ea = 66 ± 1 kcal/mol, energy change +7 ± 1 kcal/mol
5. C=C(C)C=O.CC#N; Ea = 79 ± 2 kcal/mol, energy change +9 ± 1 kcal/mol
6. C=C1CC(=N)CC1O; Ea = 80 ± 1 kcal/mol, energy change +2 ± 1 kcal/mol
7. C=C(C)C1CC(=N)O1; Ea = 80 ± 1 kcal/mol, energy change +12 ± 1 kcal/mol

* * *

# CC(CN=N)NO
1. C/C=N/O.C=NN; Ea = 42 ± 1 kcal/mol, energy change +7 ± 1 kcal/mol
2. C/C=N\O.C=NN; Ea = 48 ± 1 kcal/mol, energy change +7 ± 1 kcal/mol
3. CC(C)NO.N#N; Ea = 53 ± 1 kcal/mol, energy change -56 ± 1 kcal/mol  (loss of nitrogen)
4. C=CNO.C=NN; Ea = 57 ± 1 kcal/mol, energy change +22 ± 1 kcal/mol
5. CC(=N)CN=N.O; Ea = 65 ± 1 kcal/mol, energy change -27 ± 1 kcal/mol  (loss of water)